Computed reactions, easiest found (electronic energies, gas phase; reactants and products apart; closed-shell steps only)

Reactions of C=NCC(=N)F

| product | barrier (eV) | reaction energy (eV) |
|---|---|---|
| C#N.C=C(N)F | 2.17 ± 0.02 | 0.40 ± 0.02 |
| C=NCC#N.F | 2.30 ± 0.02 | 0.18 ± 0.02 |
| FC12CN1CN2 | 2.39 ± 0.02 | 1.44 ± 0.02 |
| FC1C=NCN1 | 2.77 ± 0.02 | -0.33 ± 0.02 |
| C=NC=C=N.F | 2.79 ± 0.02 | 1.24 ± 0.02 |

* * *

Reactions of OC1CCNOC1

| product | barrier (eV) | reaction energy (eV) |
|---|---|---|
| C1=CCONC1.O | 3.24 ± 0.02 | 0.62 ± 0.02 |
| OC1[CH-]C[NH2+]OC1 | 3.28 ± 0.02 | 3.08 ± 0.02 |
| C1=CONCC1.O | 3.40 ± 0.02 | 0.49 ± 0.02 |
| N[C@@H]1C[C@@H](O)CO1 | 3.57 ± 0.02 | -1.54 ± 0.02 |
| O[C@@H]1CCN[C@@H]1O | 3.78 ± 0.09 | -1.69 ± 0.02 |

* * *

Reactions of C=CC1(PC)NNCC1=S

| product | barrier (eV) | reaction energy (eV) |
|---|---|---|
| C=CC1=C(S)CNN1.C=P | 1.60 ± 0.03 | 1.17 ± 0.03 |
| C/C=C1/NNCC1=S.C=P | 1.86 ± 0.03 | 1.21 ± 0.03 |
| C[C@@H]1P(C)[C@]12NNCC2=S | 2.59 ± 0.09 | -0.38 ± 0.03 |
| CPC12CCSC1=CNN2 | 3.02 ± 0.03 | -0.53 ± 0.03 |
| C=CC1(PC)NNC=C1S | 3.02 ± 0.03 | 0.13 ± 0.03 |
| C=C[C@@]1(PC)N=[NH+]C[C@H]1[S-] | 3.29 ± 0.09 | 1.29 ± 0.09 |
| C=C.CPC1=NNCC1=S | 4.68 ± 0.03 | 0.27 ± 0.03 |

* * *

Reactions of C=CC(=C)C(=O)/C=C/C(N)Br

| product | barrier (eV) | reaction energy (eV) |
|---|---|---|
| Br.C=CC(=C)C(=O)/C=C/C=N | 1.17 ± 0.03 | 0.79 ± 0.03 |
| C=C=CC[C@@H](C=C=O)[C@@H](N)Br | 2.99 ± 0.03 | 0.71 ± 0.03 |
| C=C[C@@]1(C)C(=O)[C@H]1/C=C(\N)Br | 3.00 ± 0.03 | 0.99 ± 0.03 |

* * *

Reactions of CC1CCN=C1N=O

| product | barrier (eV) | reaction energy (eV) |
|---|---|---|
| CC1CC=[NH+]/C1=N/[O-] | 2.69 ± 0.09 | 0.51 ± 0.09 |
| CC1CC=N/C1=N/O | 3.34 ± 0.09 | -0.89 ± 0.09 |
| C.O=NC1=CCC=N1 | 3.46 ± 0.09 | 0.79 ± 0.09 |
| C/C=C\CN=C=NO | 3.58 ± 0.09 | 0.66 ± 0.09 |
| C=NC(N=O)C(=C)C | 3.61 ± 0.09 | 1.00 ± 0.09 |

* * *

Reactions of CC1OOC1=O.CCCC(F)S

| product | barrier (eV) | reaction energy (eV) |
|---|---|---|
| CCC[C@@H](F)S[C@@]1(O)OO[C@H]1C | 1.84 ± 0.04 | 0.22 ± 0.04 |

* * *

Reactions of CC1=NC[C@@H](C)[C@@H]1N

| product | barrier (eV) | reaction energy (eV) |
|---|---|---|
| CC1=CC(C)C=N1.N | 2.78 ± 0.03 | 0.59 ± 0.02 |
| C=C1NC[C@@H](C)[C@@H]1N | 3.13 ± 0.02 | 0.33 ± 0.02 |
| C[C@@H]1CN[C@@]2(C)N[C@@H]12 | 3.36 ± 0.02 | 0.77 ± 0.02 |
| CCC/N=C(/C)C=N | 4.40 ± 0.02 | 0.79 ± 0.02 |

* * *

Reactions of C[C@@]1(N)CC[C@H]2C[C@H]21

| product | barrier (eV) | reaction energy (eV) |
|---|---|---|
| C=C1CCC(C)(N)C1 | 2.76 ± 0.09 | -0.47 ± 0.02 |
| C=C1CC[C@H]2C[C@@H]12.N | 3.20 ± 0.02 | 0.48 ± 0.02 |
| C.N=C1CC[C@H]2C[C@@H]12 | 3.53 ± 0.09 | 0.35 ± 0.03 |
| C=C(N)CCC1CC1 | 3.98 ± 0.03 | 0.44 ± 0.02 |
| CC(=N)CCC1CC1 | 4.06 ± 0.02 | 0.28 ± 0.02 |
| CC[C@H]1C[C@H]1C(C)=N | 4.16 ± 0.03 | 0.18 ± 0.02 |

* * *

Reactions of CNC1=C(S)C(CN)CC1

| product | barrier (eV) | reaction energy (eV) |
|---|---|---|
| C/[NH+]=C1\CC[C@@H](CN)[C@H]1[S-] | 1.59 ± 0.03 | 0.55 ± 0.03 |
| CN[C@@]12CC[C@H](CN)[C@@H]1S2 | 1.83 ± 0.03 | -0.03 ± 0.03 |
| C=C1CCC(NC)=C1S.N | 2.92 ± 0.03 | 0.34 ± 0.03 |
| C/N=C1/C=C(CN)CC1.S | 3.70 ± 0.09 | 0.65 ± 0.03 |

* * *

Reactions of CC[C@@H]1OC(=O)[C@@](N)(O)O[SiH2]1

| product | barrier (eV) | reaction energy (eV) |
|---|---|---|
| CCC(OC(=O)C(N)=O)[SiH2]O | 1.41 ± 0.03 | -0.55 ± 0.03 |
| CC[C@@H]1OC(=O)[C@@]([NH3+])([O-])O[SiH2]1 | 1.49 ± 0.03 | 0.67 ± 0.03 |
| C/C=C/[SiH2]OC(N)(O)C(=O)O | 2.37 ± 0.04 | 0.09 ± 0.03 |
| CCC1OC(=O)C(=N)O[SiH2]1.O | 2.69 ± 0.03 | 0.73 ± 0.03 |

* * *

Reactions of C=C1P[C@@H]2C[C@H]12.F[C@H]1C[C@@H]1P

| product | barrier (eV) | reaction energy (eV) |
|---|---|---|
| F[C@H]1C[C@@H]1PC[C@H]1P[C@@H]2C[C@H]12 | 1.86 ± 0.04 | -1.18 ± 0.03 |
| F[C@H]1C[C@@H]1PC[C@@H]1P[C@@H]2C[C@H]12 | 3.17 ± 0.04 | -1.19 ± 0.03 |

* * *

Reactions of COCOC(C)(N)F

| product | barrier (eV) | reaction energy (eV) |
|---|---|---|
| C=C(N)OCOC.F | 1.62 ± 0.02 | 0.90 ± 0.02 |
| COCOC(C)=N.F | 1.64 ± 0.03 | 0.36 ± 0.02 |
| CC(=N)F.COCO | 2.44 ± 0.02 | 0.56 ± 0.02 |
| C=C(N)F.COCO | 2.82 ± 0.02 | 1.06 ± 0.02 |